Calculated reactions, lowest barriers found (gas phase, no zero-point energy; products apart; closed-shell steps only; from a machine-learned potential)

Reactant: CO/C(=N/O)N1CC1
Product: COC(N=O)N1CC1
Reaction energy: 95 ± 2 kJ/mol
Barrier: 380 ± 9 kJ/mol

* * *

Reactant: CCN/C(O)=C(/C)N(C)C
Product: CC[NH2+]/C([O-])=C(/C)N(C)C
Reaction energy: 57 ± 3 kJ/mol
Barrier: 149 ± 3 kJ/mol

* * *

Reactant: FP1CCO1
Product: C=C.O=PF
Reaction energy: 13 ± 1 kJ/mol
Barrier: 155 ± 2 kJ/mol

Reactant: FP1CCO1
Product: C=O.C=PF
Reaction energy: 169 ± 2 kJ/mol
Barrier: 280 ± 2 kJ/mol

* * *

Reactant: C=C/C(O)=C\C(O)O
Product: C=C/C(O)=C\C=O.O
Reaction energy: 19 ± 1 kJ/mol
Barrier: 195 ± 1 kJ/mol

Reactant: C=C/C(O)=C\C(O)O
Product: C=CC(=C)O.O=CO
Reaction energy: -2 ± 1 kJ/mol
Barrier: 274 ± 1 kJ/mol

* * *

Reactant: COC(O)C(C)=C(C)C
Product: CC(C)=C(C)C=O.CO
Reaction energy: 34 ± 2 kJ/mol
Barrier: 192 ± 2 kJ/mol

Reactant: COC(O)C(C)=C(C)C
Product: C/C(=C\O)C(C)C.C=O
Reaction energy: 60 ± 2 kJ/mol
Barrier: 201 ± 2 kJ/mol

Reactant: COC(O)C(C)=C(C)C
Product: C/C(=C/O)C(C)C.C=O
Reaction energy: 60 ± 2 kJ/mol
Barrier: 213 ± 2 kJ/mol

Reactant: COC(O)C(C)=C(C)C
Product: CO[C@H]1O[C@]1(C)C(C)C
Reaction energy: 33 ± 2 kJ/mol
Barrier: 282 ± 2 kJ/mol

* * *

Reactant: CC(N)/C(=N/C(=S)Cl)C(F)=S
Product: CC(N)/C(N=C=S)=C(/F)SCl
Reaction energy: -23 ± 3 kJ/mol
Barrier: 144 ± 3 kJ/mol

Reactant: CC(N)/C(=N/C(=S)Cl)C(F)=S
Product: C[C@H]1N[C@]1(/N=C(\S)Cl)C(F)=S
Reaction energy: 45 ± 3 kJ/mol
Barrier: 158 ± 3 kJ/mol

Reactant: CC(N)/C(=N/C(=S)Cl)C(F)=S
Product: N[C@H]1C[C@@]1(/N=C(\S)Cl)C(F)=S
Reaction energy: 39 ± 3 kJ/mol
Barrier: 187 ± 3 kJ/mol

Reactant: CC(N)/C(=N/C(=S)Cl)C(F)=S
Product: C/C(N)=C(\NC(=S)Cl)C(F)=S
Reaction energy: -110 ± 3 kJ/mol
Barrier: 272 ± 3 kJ/mol

* * *

Reactant: NC[C@]12C[C@H]1C(=O)SO2
Product: C=CC(=O)CN.O=C=S
Reaction energy: -110 ± 3 kJ/mol
Barrier: 194 ± 9 kJ/mol

Reactant: NC[C@]12C[C@H]1C(=O)SO2
Product: N/C=C1\CCC(=O)SO1
Reaction energy: -42 ± 3 kJ/mol
Barrier: 281 ± 3 kJ/mol

Reactant: NC[C@]12C[C@H]1C(=O)SO2
Product: N/C=C1\CC1C(=O)SO
Reaction energy: 47 ± 3 kJ/mol
Barrier: 294 ± 3 kJ/mol

Reactant: NC[C@]12C[C@H]1C(=O)SO2
Product: N/C=C1/CC=C(O)SO1
Reaction energy: 24 ± 3 kJ/mol
Barrier: 323 ± 3 kJ/mol

Reactant: NC[C@]12C[C@H]1C(=O)SO2
Product: NCC12CC1=C(O)SO2
Reaction energy: 208 ± 3 kJ/mol
Barrier: 329 ± 3 kJ/mol

Reactant: NC[C@]12C[C@H]1C(=O)SO2
Product: CC1C(=O)SO/C1=C\N
Reaction energy: -52 ± 3 kJ/mol
Barrier: 333 ± 9 kJ/mol

Reactant: NC[C@]12C[C@H]1C(=O)SO2
Product: C=N.O=C1SO[C@H]2C[C@@H]12
Reaction energy: 112 ± 3 kJ/mol
Barrier: 452 ± 3 kJ/mol

* * *

Reactant: SC1CCCNN1
Product: [S-]C1CCCN[NH2+]1
Reaction energy: 73 ± 2 kJ/mol
Barrier: 129 ± 2 kJ/mol

Reactant: SC1CCCNN1
Product: S[C-]1CCC[NH2+]N1
Reaction energy: 269 ± 2 kJ/mol
Barrier: 289 ± 2 kJ/mol

Reactant: SC1CCCNN1
Product: SC1CC[CH-]N[NH2+]1
Reaction energy: 310 ± 2 kJ/mol
Barrier: 318 ± 2 kJ/mol

Reactant: SC1CCCNN1
Product: NNCCCC=S
Reaction energy: 74 ± 2 kJ/mol
Barrier: 356 ± 2 kJ/mol

Reactant: SC1CCCNN1
Product: SCC1CCNN1
Reaction energy: 18 ± 2 kJ/mol
Barrier: 400 ± 2 kJ/mol